Calculated reaction path (gas phase, no zero-point energy; ±0.7 kcal/mol)

N[C@@]1(O)O[C@H]2CC[C@]1(N)O2 → NC(=O)[C@]1(N)CC[C@H](O)O1

Reactant (Å):
N -0.11 0.35 -2.03
C -0.18 -0.58 -0.95
O -1.02 -1.60 -1.39
O 1.08 -1.11 -0.56
C 1.12 -0.96 0.86
C 1.50 0.49 1.18
C 0.18 1.20 0.80
C -0.70 0.02 0.38
N -2.09 0.21 0.47
O -0.23 -1.04 1.26
H 0.74 0.88 -1.97
H -0.10 -0.17 -2.90
H -0.99 -2.28 -0.71
H 1.71 -1.75 1.30
H 1.73 0.60 2.24
H 2.36 0.80 0.59
H -0.28 1.68 1.67
H 0.29 1.93 0.01
H -2.34 1.18 0.49
H -2.58 -0.26 -0.28

Transition state (Å), 31 kcal/mol above it:
N -0.46 0.57 -2.05
C -0.52 -0.36 -1.12
O -0.85 -1.57 -1.51
O 1.23 -1.42 -0.49
C 1.08 -1.19 0.84
C 1.57 0.21 1.21
C 0.39 1.09 0.76
C -0.66 0.05 0.36
N -2.02 0.43 0.65
O -0.35 -1.07 1.12
H -0.22 1.51 -1.82
H -0.41 0.27 -3.01
H -0.02 -2.01 -1.02
H 1.44 -1.99 1.48
H 1.73 0.30 2.29
H 2.50 0.44 0.70
H -0.03 1.68 1.58
H 0.66 1.78 -0.04
H -2.31 1.23 0.09
H -2.64 -0.34 0.44

Product (Å), at -8 kcal/mol:
N -1.31 0.94 -1.96
C -0.95 -0.21 -1.30
O -0.97 -1.29 -1.84
O 1.77 -1.62 -0.32
C 1.14 -1.30 0.90
C 1.54 0.10 1.28
C 0.64 0.92 0.35
C -0.60 0.00 0.18
N -1.73 0.48 0.96
O -0.25 -1.25 0.74
H -0.99 1.83 -1.61
H -1.41 0.87 -2.95
H 1.17 -2.21 -0.79
H 1.34 -2.07 1.65
H 1.28 0.28 2.32
H 2.60 0.29 1.13
H 0.34 1.87 0.77
H 1.13 1.07 -0.61
H -2.25 1.19 0.44
H -2.36 -0.30 1.10

Bond lengths, start to saddle to product (Å; atoms in order): C2-O4 1.43, 2.14, 3.22; O3-H13 0.96, 1.06, 2.55; O4-H13 2.38, 1.49, 0.96